Isomers, calculated energies in kcal/mol (electronic energies, gas phase; best shapes found; from a machine-learned potential)

| isomer | energy |
|---|---|
| C/C=C(\F)C(=S)C#N | 0.0 |
| CC1SC(C#N)=C1F | 3.5 ± 0.6 |
| N=C=C1S[C@H]2C[C@@]12F | 43.5 ± 0.6 |

| isomer | energy |
|---|---|
| CC(N)PS | 0.0 |
| CPC(N)S | 11.0 ± 0.3 |
| CPC([NH3+])[S-] | 32.3 ± 0.4 |

| isomer | energy |
|---|---|
| CNS[C@]1(Cl)CN=C[C@H]1C | 0.0 |
| C=C1CNCC1(Cl)SNC | 9.6 ± 0.7 |
| C=NC/C(C)=C(/Cl)SNC | 19.1 ± 0.7 |

| isomer | energy |
|---|---|
| C[C@@H]1C[C@@](C)(F)C=CO1 | 0.0 |
| C=C1O[C@H](C)C[C@@]1(C)F | 3.6 ± 0.6 |
| C#C[C@](C)(F)C[C@@H](C)O | 34.9 ± 0.6 |